Calculated reactions and barriers (gas phase, no zero-point energy; reactants and products apart; closed-shell steps only)

reactant: C#C/[N:1]=C/[CH2:2][O:3][CH2:4]C
product: C#C[NH:1]C=[CH2:2].C[CH:4]=[O:3]
bonds: broken C2-O3, C4-H5; formed N1-H5
barrier: 2.34 ± 0.02 eV
reaction energy: 0.23 ± 0.02 eV

reactant: C#C/[N:1]=C/[CH2:2]OCC
product: C#C[NH:1]/C=[CH:2]/OCC
bonds: broken C2-H3; formed N1-H3
barrier: 2.93 ± 0.03 eV
reaction energy: 0.11 ± 0.02 eV

reactant: C#C/[N:1]=[CH:2]/COC[CH3:3]
product: C#C[NH:1][CH:2]1COC[CH2:3]1
bonds: broken C3-H4; formed N1-H4, C2-C3
barrier: 3.46 ± 0.02 eV
reaction energy: -0.49 ± 0.02 eV

* * *

reactant: CO[SiH:1](C)S.CSS[CH:2]1C[O:3]1
product: CO[Si:1](C)(S)[O:3]C[CH2:2]SSC
bonds: broken Si1-H4, C2-O3; formed Si1-O3, H4-C2
barrier: 1.70 ± 0.03 eV
reaction energy: -3.11 ± 0.03 eV

reactant: CO[SiH:1](C)S.CSSC1[CH2:2][O:3]1
product: CO[Si@:1](C)(S)[O:3][C@@H](SSC)[CH3:2]
bonds: broken Si1-H4, C2-O3; formed Si1-O3, H4-C2
barrier: 2.48 ± 0.03 eV
reaction energy: -3.26 ± 0.03 eV

reactant: CO[SiH:1](S)[CH3:2].CSSC1[CH2:3][O:4]1
product: CO[Si@H:1](S)[O:4][C@H](SSC)[CH2:3][CH3:2]
bonds: broken Si1-C2, C3-O4; formed Si1-O4, C2-C3
barrier: 3.00 ± 0.03 eV
reaction energy: -2.68 ± 0.03 eV

* * *

reactant: C[C@H]1C[C@@:1]2(C)[CH2:2][O:3][C@@:4]12N
product: CC1C[C:1](C)=[C:4]1N.[CH2:2]=[O:3]
bonds: broken C1-C2, O3-C4
barrier: 1.83 ± 0.03 eV
reaction energy: 0.73 ± 0.03 eV

reactant: C[C@H]1C[C@@]2(C)C[O:1][C@@:2]12[NH2:3]
product: C[C@H]1C[C@@](C)(C[OH:1])[C:2]1=[NH:3]
bonds: broken O1-C2, N3-H4; formed O1-H4
barrier: 2.36 ± 0.03 eV
reaction energy: -0.47 ± 0.03 eV

reactant: C[C@H]1C[C@@:1]2(C)CO[C@@:2]12[NH2:3]
product: C[C@H]1C[C@@H:1](C)CO[C:2]1=[NH:3]
bonds: broken C1-C2, N3-H4; formed C1-H4
barrier: 3.24 ± 0.03 eV
reaction energy: -1.34 ± 0.03 eV

reactant: C[C@]12CO[C@@:2]1([NH2:3])[C@@H:1](C)C2
product: CC1(C[CH2:1]C)CO[C:2]1=[NH:3]
bonds: broken C1-C2, N3-H4; formed C1-H4
barrier: 3.24 ± 0.03 eV
reaction energy: -0.65 ± 0.03 eV

* * *

reactant: CC(C)(C[NH2:1])C(C)(N=O)[N:2]=[S:3]
product: CC1(C)C[NH:1][S:3][NH:2]C1(C)N=O
bonds: broken N1-H4; formed N1-S3, N2-H4
barrier: 1.32 ± 0.09 eV
reaction energy: -1.09 ± 0.09 eV

reactant: CC(C)(CN)[C:1](N=[S:5])([CH3:2])[N:3]=[O:4]
product: CC(C)(CN)[C:1]1=N[S:5][O:4][N:3]1[CH3:2]
bonds: broken C1-C2; formed C2-N3, O4-S5
barrier: 1.51 ± 0.09 eV
reaction energy: -1.20 ± 0.09 eV

* * *

reactant: CC(=O)C(=[O:1])[CH:2]1C[N:3]1[CH3:4]
product: CC(=O)/C([OH:1])=[CH:2]/C[N:3]=[CH2:4]
bonds: broken C2-N3, C4-H5; formed O1-H5
barrier: 1.44 ± 0.03 eV
reaction energy: -0.56 ± 0.03 eV

reactant: CC(=O)C(=[O:1])[CH:2]1C[N:3]1[CH3:4]
product: CC(=O)/C([OH:1])=[CH:2]\C[N:3]=[CH2:4]
bonds: broken C2-N3, C4-H5; formed O1-H5
barrier: 2.59 ± 0.03 eV
reaction energy: -0.36 ± 0.03 eV

reactant: CC(=O)C(=O)[CH:1]1C[N:2]1[CH3:3]
product: CC(=O)C(=O)[CH2:1]C[N:2]=[CH2:3]
bonds: broken C1-N2, C3-H4; formed C1-H4
barrier: 2.68 ± 0.09 eV
reaction energy: -0.65 ± 0.03 eV

reactant: CC(=O)C(=O)C1[CH2:1][N:2]1[CH3:3]
product: CC(=O)C(=O)C([CH3:1])[N:2]=[CH2:3]
bonds: broken C1-N2, C3-H4; formed C1-H4
barrier: 3.06 ± 0.09 eV
reaction energy: -0.63 ± 0.03 eV

* * *

reactant: NO[C:2](=[CH2:1])[C@:3]1([OH:4])C[C@H:5]1[SiH3]
product: NO[C@:2]1([CH3:1])[C:3](=[O:4])C[C@H:5]1[SiH3]
bonds: broken C3-C5, O4-H6; formed C1-H6, C2-C5
barrier: 2.17 ± 0.03 eV
reaction energy: -0.75 ± 0.03 eV

reactant: C=C(ON)[C@:1]1([OH:2])C[C@H:3]1[SiH3]
product: C=C(ON)[C:1](C[CH2:3][SiH3])=[O:2]
bonds: broken C1-C3, O2-H4; formed C3-H4
barrier: 2.96 ± 0.03 eV
reaction energy: -0.81 ± 0.03 eV

reactant: C=C(ON)[C@@:1]1([OH:2])[C@H]([SiH3])[CH2:3]1
product: C=C(ON)[C:1](C([SiH3])[CH3:3])=[O:2]
bonds: broken C1-C3, O2-H4; formed C3-H4
barrier: 3.11 ± 0.03 eV
reaction energy: -0.81 ± 0.03 eV

reactant: NOC(=[CH2:1])[C@:2]1(O)[CH2:3][C@H:4]1[SiH3]
product: NO/C([CH3:1])=[C:2](\O)[C:4]([SiH3])=[CH2:3]
bonds: broken C2-C3, C4-H5; formed C1-H5
barrier: 3.32 ± 0.03 eV
reaction energy: -0.37 ± 0.03 eV

* * *

reactant: CC1C(=O)C=[C:3]([O:2][CH3:1])[O:4]1
product: CC(C(=O)C=[C:3]=[O:2])[O:4][CH3:1]
bonds: broken C1-O2, C3-O4; formed C1-O4
barrier: 2.92 ± 0.02 eV
reaction energy: 0.56 ± 0.02 eV

reactant: CC1OC([O:2][CH3:1])=[CH:3]C1=O
product: C[C@H]1OC(=[O:2])[C@@H:3]([CH3:1])C1=O
bonds: broken C1-O2; formed C1-C3
barrier: 3.14 ± 0.02 eV
reaction energy: -0.93 ± 0.02 eV

reactant: COC1=CC(=[O:1])[CH:2](C)O1
product: COc1cc([OH:1])[c:2](C)o1
bonds: broken C2-H3; formed O1-H3
barrier: 3.24 ± 0.02 eV
reaction energy: 0.65 ± 0.02 eV

reactant: COC1=[CH:1]C(=[O:2])C(C)O1
product: COC1=[C:1]=C([OH:2])C(C)O1
bonds: broken C1-H3; formed O2-H3
barrier: 3.27 ± 0.02 eV
reaction energy: 1.96 ± 0.02 eV

reactant: COC1=[CH:1]C(=O)[CH:2]([CH3:3])[O:4]1
product: COC([CH2:1]C(=O)[CH:2]=[CH2:3])=[O:4]
bonds: broken C2-O4, C3-H5; formed C1-H5
barrier: 3.35 ± 0.02 eV
reaction energy: -0.05 ± 0.02 eV

reactant: COC1=[CH:1][C:2](=O)[CH:3](C)O1
product: COC(O[CH2:3]C)=[C:1]=[C:2]=O
bonds: broken C1-H4, C2-C3; formed C3-H4
barrier: 5.38 ± 0.02 eV
reaction energy: 1.37 ± 0.02 eV

* * *

reactant: CN1OC(=[CH2:1])C1=[C:2]=O.C[C@@H]1NO[C@@H]1[SH:3]
product: C[C@@H]1NO[C@@H]1[S:3][C:2](=O)C1=C([CH3:1])ON1C
bonds: broken S3-H4; formed C1-H4, C2-S3
barrier: 0.89 ± 0.04 eV
reaction energy: -2.10 ± 0.04 eV

* * *

reactant: C/C=C(/C)N(/C=[CH:2]/N)[PH2:1]
product: C/C=C(/C)[N+]([CH-][CH2:2]N)=[PH:1]
bonds: broken P1-H3; formed C2-H3
barrier: 1.43 ± 0.03 eV
reaction energy: 0.56 ± 0.03 eV

reactant: C/C(N(/C=C/N)[PH2:2])=[CH:1]/C
product: C/C(=[N+](\C=C\N)[PH-:2])[CH2:1]C
bonds: broken P2-H3; formed C1-H3
barrier: 1.49 ± 0.03 eV
reaction energy: 0.52 ± 0.03 eV

reactant: C/[CH:1]=[C:2](/C)N(P)/[CH:3]=C/[NH2:4]
product: C[CH2:1][C@:2]1(C)N(P)[C@@H:3]1C=[NH:4]
bonds: broken N4-H5; formed C1-H5, C2-C3
barrier: 3.14 ± 0.03 eV
reaction energy: 0.17 ± 0.03 eV

reactant: C/C=[C:1](/[CH3:2])[N:3](P)/C=[CH:4]/N
product: CC=[C:1]=[CH2:2].N[CH2:4]/C=[N:3]\P
bonds: broken C1-N3, C2-H5; formed C4-H5
barrier: 3.28 ± 0.03 eV
reaction energy: 1.56 ± 0.03 eV

reactant: C/C(=[CH:1]/C)[N:2](P)/[CH:3]=[CH:4]/N
product: C/C([CH2:1]C)=[N:2]/P.N[C:4]#[CH:3]
bonds: broken N2-C3, C4-H5; formed C1-H5
barrier: 3.29 ± 0.03 eV
reaction energy: 1.38 ± 0.03 eV

* * *

reactant: BrC[C@@H]1C[C@:1]2(N[CH2:2]2)O1
product: BrCC1C/[C:1](=[NH+]\[CH2-:2])O1
bonds: broken C1-C2
barrier: 1.89 ± 0.03 eV
reaction energy: 1.24 ± 0.02 eV

reactant: BrC[C@@H:1]1[CH2:2][C@@:3]2(CN2)[O:4]1
product: BrC[CH:1]=[O:4].C1N[C:3]1=[CH2:2]
bonds: broken C1-C2, C3-O4
barrier: 2.36 ± 0.03 eV
reaction energy: 0.98 ± 0.02 eV

* * *

reactant: CC/C=[N:1]/[C:2](C)(N)[OH:3]
product: CCC=[NH:1].C[C:2](N)=[O:3]
bonds: broken N1-C2, O3-H4; formed N1-H4
barrier: 1.74 ± 0.02 eV
reaction energy: 0.00 ± 0.02 eV

reactant: CC/C=N/[C:1](C)([NH2:2])[OH:3]
product: CC/C=N/[C:1](C)=[NH:2].[OH2:3]
bonds: broken C1-O3, N2-H4; formed O3-H4
barrier: 2.08 ± 0.02 eV
reaction energy: 0.51 ± 0.02 eV

reactant: CC(N)(O)/[N:2]=C/[CH2:1]C
product: CC(N)(O)[NH:2]/C=[CH:1]/C
bonds: broken C1-H3; formed N2-H3
barrier: 3.06 ± 0.02 eV
reaction energy: 0.13 ± 0.02 eV

reactant: CC/C=N/[C:1](N)([CH3:2])[OH:3]
product: CC/C=N/[C:1](N)=[O:3].[CH4:2]
bonds: broken C1-C2, O3-H4; formed C2-H4
barrier: 3.30 ± 0.03 eV
reaction energy: -0.29 ± 0.02 eV

* * *

reactant: C/C=C/C(C)([CH:2]=[CH2:1])[C:3]#C[SH:4]
product: C/C=C/[C@]1(C)[C@H:2]([CH3:1])[C:3]1=C=[S:4]
bonds: broken S4-H5; formed C1-H5, C2-C3
barrier: 1.44 ± 0.03 eV
reaction energy: -0.28 ± 0.03 eV

reactant: C=CC(C)(/C=C/C)[C:1]#C[SH:2]
product: C=CC(C)(/C=C/C)[CH:1]=C=[S:2]
bonds: broken S2-H3; formed C1-H3
barrier: 1.93 ± 0.03 eV
reaction energy: -0.57 ± 0.03 eV

reactant: CC(C#CS)([CH:2]=[CH2:1])/[CH:3]=C/[CH3:4]
product: C[C@]1(C#CS)[C@H:2]([CH3:1])[C@@H:3]1C=[CH2:4]
bonds: broken C4-H5; formed C1-H5, C2-C3
barrier: 2.39 ± 0.03 eV
reaction energy: 0.14 ± 0.03 eV

reactant: C/C=C/[C:3](C)(C#[C:4]S)[CH:2]=[CH2:1]
product: C/C=C/[C:3](C)=C=[CH:4]S.[CH:1]#[CH:2]
bonds: broken C1-H5, C2-C3; formed C4-H5
barrier: 2.97 ± 0.03 eV
reaction energy: 1.40 ± 0.03 eV

reactant: C=CC(C)(/C=[CH:4]/C)[C:1]#[C:2][SH:3]
product: C=CC1(C)C=[C:4](C)[CH:2]=[C:1]1[SH:3]
bonds: broken C2-S3, C4-H5; formed C1-S3, C2-C4, C2-H5
barrier: 3.09 ± 0.03 eV
reaction energy: -1.67 ± 0.03 eV

reactant: CC(C#CS)(C=[CH2:1])/[CH:2]=[CH:3]/C
product: C[C@]1(C#CS)C=[CH:1][C@H:3](C)[CH2:2]1
bonds: broken C1-H4; formed C1-C3, C2-H4
barrier: 4.40 ± 0.03 eV
reaction energy: -0.83 ± 0.03 eV